Computed reactant, transition state and product (gas phase, no zero-point energy; ±0.6 kcal/mol)

CN1C(N=O)C1(C)C → CN1C=NOC1(C)C ([1,3] shift of a group)

18
reactant, positions in Å
C 1.210 1.499 0.644
N 0.048 1.083 -0.136
C -1.124 0.472 0.476
N -1.292 0.074 1.850
O -0.275 -0.035 2.511
C -0.209 -0.303 -0.455
C -0.727 -0.535 -1.851
C 0.674 -1.404 0.069
H 1.640 0.729 1.278
H 1.960 1.844 -0.065
H 0.925 2.340 1.270
H -2.075 0.812 0.089
H 0.111 -0.624 -2.544
H -1.309 -1.456 -1.900
H -1.347 0.300 -2.170
H 0.182 -2.365 -0.076
H 0.915 -1.298 1.122
H 1.605 -1.417 -0.501

18
transition state, 19 kcal/mol above the reactant
C 0.911 1.499 0.948
N -0.039 0.971 -0.017
C -1.356 0.593 0.496
N -1.503 -0.103 1.625
O -0.496 -0.665 2.136
C 0.111 -0.250 -0.583
C -0.600 -0.528 -1.871
C 1.076 -1.279 -0.115
H 0.972 0.867 1.838
H 1.885 1.581 0.471
H 0.566 2.490 1.231
H -2.231 1.031 0.047
H 0.150 -0.568 -2.667
H -1.096 -1.497 -1.843
H -1.320 0.248 -2.108
H 0.510 -2.071 0.382
H 1.782 -0.890 0.612
H 1.599 -1.713 -0.969

18
product, -44 kcal/mol relative to the reactant
C 0.805 1.650 -0.331
N -0.374 0.835 -0.125
C -1.262 1.142 0.879
N -1.947 0.160 1.333
O -1.493 -0.972 0.590
C -0.256 -0.627 -0.051
C -0.233 -1.267 -1.419
C 0.902 -1.082 0.827
H 1.534 1.563 0.479
H 1.283 1.364 -1.265
H 0.501 2.691 -0.419
H -1.414 2.150 1.232
H 0.676 -0.987 -1.952
H -0.251 -2.351 -1.320
H -1.100 -0.943 -1.987
H 0.826 -2.156 0.975
H 0.850 -0.595 1.800
H 1.866 -0.863 0.367

Bond lengths, start to saddle to product (Å; atoms in order): C3-C6 1.52, 2.01, 2.24; O5-C6 2.98, 2.82, 1.44